Calculated relative energies of isomers, kcal/mol (electronic energies, gas phase; best shapes found; machine-learned potential, ±0.6 kcal/mol)

| isomer | energy |
|---|---|
| C=C1CC(Cl)=C1C#N | 0.0 |
| C=C=C(C#N)C(=C)Cl | 7.2 |
| C#CC/C(Cl)=C/C#N | 8.1 |
| C=C1[C@H]2[C@H](Cl)[C@@]12C#N | 29.0 |
| CC1=CC(Cl)=C1C#N | 30.0 |
| C#CCC(Cl)=C=C=N | 46.5 |